Easiest reactions found, calculated (electronic energies, gas phase; products apart; ±3 kJ/mol)

C[C@H](O)[C@]1(S)CC[C@H](F)O1

| product | barrier (kJ/mol) | reaction energy (kJ/mol) |
|---|---|---|
| C[C@H](O)C(=S)CC[C@@H](O)F | 184 | 38 |
| C[C@H](O)[C@]1(S)CC=CO1.F | 214 | 90 |
| C[C@H](O)C1=CC[C@H](F)O1.S | 259 | 97 |
| C/C(O)=C(/S)CCC(O)F | 274 | 27 |
| C=C[C@]1(S)CC[C@H](F)O1.O | 310 | 84 |
| C[C@H]1O[C@@H](F)CC[C@]1(O)S | 342 | 10 |
| C[C@@H]1O[C@@H](F)CC[C@@]1(O)S | 352 | -1 |